[R]CC(=O)O with ozone (addition): calculated barriers for 7 substituents R (gas phase, no zero-point energy; relative to separate molecules; lowest routes found)

R = 2-thienyl: O=C(O)Cc1cccs1.O=[O+][O-] → O=C(Cc1cccs1)OOOO

| R | barrier (kcal/mol) | reaction energy (kcal/mol) |
|---|---|---|
| 2-thienyl | 18.6 ± 0.9 | +11.3 ± 0.8 |
| propynyl | 18.6 ± 0.4 | +12.4 ± 0.5 |
| 4-fluorophenyl | 18.7 ± 1.0 | +11.6 ± 1.0 |
| allyl | 19.2 ± 0.4 | +11.8 ± 0.4 |
| propargyl | 19.3 ± 0.4 | +12.1 ± 0.4 |
| difluoromethyl | 19.3 ± 0.7 | +13.8 ± 0.7 |
| carboxymethyl | 19.6 ± 0.5 | +11.4 ± 0.5 |